CC(C)C1CS1 with 6 partners: lowest calculated barriers found (gas phase, no zero-point energy; relative to separate molecules; closed-shell steps only)

| partner | products | barrier (kcal/mol) | reaction energy (kcal/mol) |
|---|---|---|---|
| acetic acid | CC(C)C(S)CCC(=O)O | 78 ± 2 | -18 ± 1 |
| hydroxylamine | CC(C)C(S)C[NH2+][O-] | 44 ± 1 | 1 ± 1 |
| vinyl alcohol | CC(C)[C@H]1S[C@H]1[C@@H](C)O | 82 ± 1 | -22 ± 1 |
| hydrogen bromide | CC(C)C(Br)CS | 34 ± 1 | -17 ± 1 |
| 1-methoxybutadiene | C/C=C\[C@H](OC)[C@]1(C(C)C)CS1 | 54 ± 1 | -17 ± 1 |
| 1,3-butadiene | C/C=C\CC[C@H](C)[C@@H]1CS1 | 57 ± 2 | -20 ± 1 |